Easiest reactions found, calculated (gas phase, no zero-point energy; products apart; closed-shell steps only; from a machine-learned potential)

reactant: CC(=O)OC(C)S
product: CC(=O)O.CC=S
barrier: 26.8 ± 0.5 kcal/mol
reaction energy: +15.2 ± 0.5 kcal/mol

reactant: CC(=O)OC(C)S
product: C=CS.CC(=O)O
barrier: 50.0 ± 0.5 kcal/mol
reaction energy: +17.9 ± 0.5 kcal/mol

reactant: CC(=O)OC(C)S
product: C=C(O)OC(C)S
barrier: 75.8 ± 0.5 kcal/mol
reaction energy: +28.5 ± 0.5 kcal/mol

* * *

reactant: CCC1(C)OCC1(Br)Br
product: C=O.CCC(C)=C(Br)Br
barrier: 61.6 ± 0.6 kcal/mol
reaction energy: +14.0 ± 0.6 kcal/mol

reactant: CCC1(C)OCC1(Br)Br
product: C=C(CC)C(Br)(Br)CO
barrier: 61.8 ± 0.6 kcal/mol
reaction energy: -5.9 ± 0.6 kcal/mol

reactant: CCC1(C)OCC1(Br)Br
product: C/C=C(\C)C(Br)(Br)CO
barrier: 62.6 ± 0.6 kcal/mol
reaction energy: -8.5 ± 0.7 kcal/mol

reactant: CCC1(C)OCC1(Br)Br
product: C/C=C(/C)C(Br)(Br)CO
barrier: 65.7 ± 0.6 kcal/mol
reaction energy: -4.6 ± 0.7 kcal/mol

reactant: CCC1(C)OCC1(Br)Br
product: C=C(Br)Br.CCC(C)=O
barrier: 67.0 ± 0.6 kcal/mol
reaction energy: +4.3 ± 0.6 kcal/mol

reactant: CCC1(C)OCC1(Br)Br
product: CC[C@@]1(C)O[C@@H](Br)[C@H]1Br
barrier: 74.0 ± 0.7 kcal/mol
reaction energy: -6.2 ± 0.6 kcal/mol

* * *

reactant: C=C(Cl)C(=C)CO
product: OCC1=C(Cl)CC1
barrier: 42.9 ± 0.5 kcal/mol
reaction energy: +6.6 ± 0.5 kcal/mol

reactant: C=C(Cl)C(=C)CO
product: C=C=C(C)Cl.C=O
barrier: 56.9 ± 0.5 kcal/mol
reaction energy: +33.4 ± 0.5 kcal/mol

reactant: C=C(Cl)C(=C)CO
product: C/C(Cl)=C1/CC1O
barrier: 68.3 ± 2.1 kcal/mol
reaction energy: +17.2 ± 0.5 kcal/mol

reactant: C=C(Cl)C(=C)CO
product: C=C(Cl)C1(C)CO1
barrier: 70.8 ± 0.5 kcal/mol
reaction energy: +9.1 ± 0.5 kcal/mol

reactant: C=C(Cl)C(=C)CO
product: C#CC(=C)CO.Cl
barrier: 73.9 ± 0.5 kcal/mol
reaction energy: +31.1 ± 0.5 kcal/mol

reactant: C=C(Cl)C(=C)CO
product: C=C1COCC1Cl
barrier: 74.0 ± 0.5 kcal/mol
reaction energy: -5.0 ± 0.5 kcal/mol

reactant: C=C(Cl)C(=C)CO
product: C=CC(=C)Cl.C=O
barrier: 91.5 ± 0.5 kcal/mol
reaction energy: +19.2 ± 0.5 kcal/mol

* * *

reactant: C=C(OC=C=O)C(C)(C)OC
product: C#COCC(=O)C(C)(C)OC
barrier: 49.1 ± 0.4 kcal/mol
reaction energy: +13.1 ± 0.4 kcal/mol

reactant: C=C(OC=C=O)C(C)(C)OC
product: C=O.CC(C)=C(C)OC=C=O
barrier: 50.5 ± 0.4 kcal/mol
reaction energy: +11.7 ± 0.4 kcal/mol

reactant: C=C(OC=C=O)C(C)(C)OC
product: C=C1OCC(=O)CC1(C)OC
barrier: 62.4 ± 0.5 kcal/mol
reaction energy: -31.1 ± 0.4 kcal/mol

reactant: C=C(OC=C=O)C(C)(C)OC
product: C#CC(C)(C)OC.O=CC=O
barrier: 65.8 ± 0.5 kcal/mol
reaction energy: +18.0 ± 0.4 kcal/mol

reactant: C=C(OC=C=O)C(C)(C)OC
product: C=C1O[C@@H]([C]O)C[C@@]1(C)OC
barrier: 74.0 ± 0.5 kcal/mol
reaction energy: +19.4 ± 0.5 kcal/mol